Isomers, calculated energies in kcal/mol (gas phase, no zero-point energy; best shapes found; machine-learned potential, ±0.6 kcal/mol)

isomer,energy
C=C1CNC(C)(N)C1=C,0
C=C1CN[C@]2(N)C[C@]12C,7
C=C(CN)C(=C)C(C)=N,10
C=C1CN2[C@](C)(N)[C@@]12C,30